Calculated reaction energies (gas phase, electronic energies; ±0.5 kcal/mol)

**C[C@@H]1C[C@]1(C)OF**
1. CC(=O)CC(C)F; ΔE -96.1 kcal/mol
2. CC(=O)C(C)CF; ΔE -92.5 kcal/mol